Calculated reactions (gas phase, no zero-point energy; relative to separate molecules; machine-learned potential)

reaction, barrier (kcal/mol)
C#CC(Cl)CO.O=CCBr >> OCC(Cl)=C=CC(O)CBr  27.7 ± 0.7
C#CC(Cl)CO.O=CCBr >> C=C(O/C=C\Br)C(Cl)CO  37.5 ± 0.7
C#CC(Cl)CO.O=CCBr >> OCC(Cl)=C=COCCBr  44.5 ± 0.7
C#CC(Cl)CO.O=CCBr >> C#C[C@@H](Cl)[C@H](O)[C@@H](O)CBr  81.5 ± 0.7
Cc1ccc(CN=[N+]=[N][Al-]([Cl])([Cl])[Cl])cc1 >> Cc1ccc(C[N-][Cl+][Al-]([Cl])([Cl])[N+]#N)cc1  52.4 ± 1.1
CCB1CC1 >> C=CBCC  39.5 ± 0.3
CCB1CC1 >> C/C=B\CC  46.1 ± 0.4
N/C=C/CNC=O >> N/C=C/C/N=C/O  48.1 ± 0.5
N/C=C/CNC=O >> C=CC=N.N=CO  53.4 ± 0.5
N/C=C/CNC=O >> NC1CCN=CO1  62.0 ± 0.5
N/C=C/CNC=O >> N=CCCNC=O  66.8 ± 0.5
N/C=C/CNC=O >> N=CO[C@@H]1C[C@H]1N  70.9 ± 0.5
N/C=C/CNC=O >> NCC1CN=CO1  78.2 ± 0.5
NC1(O)C=C=CCC1 >> N.O=C1C=C=CCC1  39.7 ± 0.6
NC1(O)C=C=CCC1 >> N=C1C=C=CCC1.O  53.0 ± 0.6
C[C@@H]1CCN(C)[C@]1(C)O >> CNCCC(C)C(C)=O  32.6 ± 0.6
C[C@@H]1CCN(C)[C@]1(C)O >> C=C(O)C(C)CCNC  65.5 ± 0.6
C[C@@H]1CCN(C)[C@]1(C)O >> CCCCN(C)C(C)=O  84.4 ± 0.6
C[C@@H]1CCN(C)[C@]1(C)O >> C=CC(C)(O)N(C)CC  112.4 ± 0.6
C1=CCSCC1.OC1(F)C=NC1 >> O[C@@]1(F)C=N[C@H]1[C@@H]1CCCSC1  35.9 ± 0.8
C1=CCSCC1.OC1(F)C=NC1 >> O[C@@]1(F)C=N[C@H]1C1CCSCC1  37.4 ± 0.8
C1=CCSCC1.OC1(F)C=NC1 >> F[C@@]1(O[C@@H]2CCCSC2)C=NC1  51.2 ± 0.9
C1=CCSCC1.OC1(F)C=NC1 >> F[C@@]1(O[C@H]2CCCSC2)C=NC1  53.0 ± 0.8
C=N[C@H]1[C@@H]2C[C@@H]21.N=CC(=O)SN >> NSC(=O)[C@@H](N)C/N=C1/[C@H]2C[C@@H]12  30.0 ± 0.8
C=N[C@H]1[C@@H]2C[C@@H]21.N=CC(=O)SN >> C=N[C@@H]1CC[C@]1(SN)C(=O)C=N  56.3 ± 0.8
C=N[C@H]1[C@@H]2C[C@@H]21.N=CC(=O)SN >> C=N[C@H]1[C@@H]2[C@@H](N/C=C(\O)SN)[C@H]12  66.7 ± 0.8